Lowest calculated barriers found (gas phase, no zero-point energy; closed-shell steps only; machine-learned potential)

# C=C1C/C1=C/C(C)=O

| product | barrier (kJ/mol) | reaction energy (kJ/mol) | kind |
|---|---|---|---|
| C=c1cc(C)oc1=C | 146 ± 1 | -138 ± 2 | [1,5] shift of a group |
| CC1=CC2=C(CO1)C2 | 158 ± 1 | +83 ± 1 | ring closure (ring of 6) |
| CCC1=C(C=C=O)C1 | 346 ± 1 | +32 ± 1 | [1,5] shift of a group |

---

# C=C1C=NCCC1=O

| product | barrier (kJ/mol) | reaction energy (kJ/mol) | kind |
|---|---|---|---|
| C1=NCCC2=C1CO2 | 244 ± 2 | +149 ± 2 | ring closure (ring of 4) |
| CC1=CN=CCC1=O | 281 ± 2 | -22 ± 2 | [1,5] hydrogen shift |
| C=C1[CH-][NH+]=CCC1=O | 281 ± 2 | +107 ± 2 | [1,2] hydrogen shift |
| C=C/N=C\C(=C)C=O | 316 ± 2 | +113 ± 2 |  |
| C=C1C=[NH+]CC=C1[O-] | 326 ± 2 | +147 ± 2 | hydrogen shift |
| C=C1[C@H]2N=CC[C@@]12O | 348 ± 3 | +163 ± 2 |  |
| [C-]#[N+]CCC(=O)C=C | 382 ± 2 | +87 ± 2 |  |

---

# C[C@H]1NCC[C@]1(C)CC=N

| product | barrier (kJ/mol) | reaction energy (kJ/mol) | kind |
|---|---|---|---|
| C/C=N/CCC(C)CC=N | 430 ± 3 | +38 ± 3 |  |
| C=NC(C)C(C)(C)CC=N | 447 ± 3 | +49 ± 3 |  |
| C/C=N\CCC(C)CC=N | 448 ± 3 | +57 ± 3 |  |